Calculated reactions (gas phase, electronic energies; relative to separate molecules; closed-shell steps only; machine-learned potential)

# N#COC(Cl)=C=NC1=CC1

| product | barrier (kcal/mol) |
|---|---|
| C=C[C]N=C=C(Cl)OC#N | 23.3 ± 0.7 |
| ClC1=[O+][C-]=N/C1=N\C1=CC1 | 35.7 ± 0.7 |
| C#CCC(Cl)(C#N)OC#N | 38.4 ± 0.7 |
| O=C=NN(C#CCl)C1=CC1 | 40.4 ± 0.7 |
| C=C=CC(Cl)(C#N)OC#N | 44.8 ± 0.8 |
| N#CO/C(Cl)=C\N=C1C=C1 | 51.8 ± 0.7 |
| N#COC#C/N=C1/CC1Cl | 52.9 ± 0.8 |

# N[C@H]1N[C@@H](C2CC2)O1

| product | barrier (kcal/mol) |
|---|---|
| N=CN.O=CC1CC1 | 27.9 ± 0.6 |

# C/C=C(\O)S.NCC(O)S

| product | barrier (kcal/mol) |
|---|---|
| C[C@H](S[C@@H](O)CN)[C@H](O)S | 57.9 ± 0.7 |

# C=C(O)C(O)C(=C)CO

| product | barrier (kcal/mol) |
|---|---|
| C=C1CO[C@](C)(O)[C@H]1O | 53.1 ± 0.4 |
| C=C(CO)C(O)C(C)=O | 57.8 ± 0.4 |
| O=C1CC[C@H](CO)[C@H]1O | 64.6 ± 2.0 |
| C#CCO.C/C(O)=C/O | 67.8 ± 0.5 |
| OCC1=C(O)C(O)CC1 | 70.7 ± 0.4 |
| OC[C@]12CC[C@@]1(O)[C@H]2O | 77.5 ± 2.1 |

# C#C/C=C1\CCC1=O

| product | barrier (kcal/mol) |
|---|---|
| C=C=CC1=CCC1=O | 49.9 ± 0.3 |
| C#CC=C=C=O.C=C | 63.2 ± 0.3 |
| C=C=C[C@]12C[C@H]1C2=O | 74.4 ± 0.3 |
| C#C/C=C\CC=C=O | 77.7 ± 0.6 |

# N=CC#CCC1CC1=O

| product | barrier (kcal/mol) |
|---|---|
| C=CCC#CC=N.[C-]#[O+] | 38.1 ± 0.7 |
| NC=C=C1CC12CC2=O | 82.2 ± 0.7 |

# CC1=CC(N)(Cl)OC1

| product | barrier (kcal/mol) |
|---|---|
| CC1=CC(=N)OC1.Cl | 6.5 ± 0.6 |
| CC1=CC(=[NH2+])OC1.[Cl-] | 6.5 ± 0.6 |
| CC1(Cl)C=C(N)OC1 | 11.1 ± 0.6 |
| C/C(=C/C(=N)Cl)CO | 54.4 ± 0.6 |
| Cc1coc(Cl)c1.N | 64.0 ± 0.6 |

# CO[C@@]1(P)C[C@@H](C)C1

| product | barrier (kcal/mol) |
|---|---|
| CC1CC(=P)C1.CO | 50.4 ± 0.6 |
| COC(=P)CC(C)C | 66.3 ± 2.1 |
| C=CCC(C)(P)OC | 99.2 ± 0.6 |